Ring opening, calculated (electronic energies, gas phase; machine-learned potential)

(reaction energy; kcal/mol)
NC1=C2OSCC(C1)O2 | [NH2+]=C1CC(C[S-])OC1=O | -23.1 ± 2.1
C1=C2CNCN2N1 | N=CC1=NCNC1 | -52.9 ± 0.5
O=C=C1C(=O)[C@@]2(O)N[C@@H]12 | O=C=C1C=[NH+]C(O)=C1[O-] | -22.6 ± 0.7
CN1CC1(Br)C(=O)Cl | C=[N+](C)/C(Br)=C(/[O-])Cl | +13.0 ± 0.6
FC1(Cl)N=NC1=S | F/C(Cl)=N/N=C=S | -25.8 ± 0.5